[1,5] shift of a group: 12 computed examples (gas phase, no zero-point energy; closed-shell steps only; machine-learned potential)

(reaction energy, barrier; kcal/mol)
CC(C)(C)C(=O)CC(=O)[O-] | COC(=O)CC([O-])=C(C)C | 39.1 ± 0.4 | 83.4 ± 0.4
O=C1C=COC1 | O=C/C=C1\CO1 | 36.6 ± 0.3 | 51.6 ± 0.3
CN(O)C#CC(Cl)=C=O | CN=C=C=C(Cl)C(=O)O | -60.8 ± 0.6 | 43.1 ± 2.2
CC1=C=C(SN)C=C1 | CC1=C=CC=C1SN | 0.0 ± 2.1 | 63.9 ± 2.1
CC(C)=C=C(S)C=C=O | CC#C/C(S)=C\C(C)=O | -7.8 ± 0.6 | 68.3 ± 0.6
CS(=O)C(=O)CC(=O)[O-] | COC(=O)CC(=O)S[O-] | 3.8 ± 0.7 | 55.5 ± 0.7
CC(=O)NC(=O)CC(=O)[O-] | CC(=O)OC(=O)CC(=N)[O-] | 34.3 ± 0.7 | 41.4 ± 0.7
CC(N)C(N)=C=C=C=O | C/C=C(/N)C#CC(N)=O | -29.4 ± 0.7 | 49.1 ± 0.7
O=C([O-])CC(=O)C1CC1 | O=C1CC([O-])=CCCO1 | 13.3 ± 0.4 | 59.3 ± 0.4
O=C([O-])CC(=O)C1CO1 | O=C1CC([O-])=COCO1 | 11.9 ± 0.4 | 51.8 ± 0.5
C=CC#CC(C)S | CC=C=C=CCS | 7.0 ± 0.5 | 63.1 ± 0.5
CN(C)C(=O)CC(=O)[O-] | C/N=C(\[O-])CC(=O)OC | 21.2 ± 0.6 | 77.1 ± 0.6